[1,5] hydrogen shift: 5 computed examples (electronic energies, gas phase; closed-shell steps only; machine-learned potential, ±0.5 kcal/mol)

(reaction energy; kcal/mol)
- C=C/C=C\[SiH3] → C/C=C\C=[SiH2]: 15.8
- NC1=NCC([SiH3])=C1 → Nc1cc([SiH3])c[nH]1: -5.4
- C=C=C=C(C)OCO → C=C(C#CC)OCO: -4.7
- C=C(/C=C\N)C1CCC1 → C/C(=C\C=N)C1CCC1: -2.6
- CCCC1=C(N)C1=S → CC/C=C1C(N)=C/1S: 25.1